Calculated reaction path (electronic energies, gas phase; ±0.5 kcal/mol)

F/C=C/CCl.[Br-] → C=CC(F)Br.[Cl-]

Start (Å)
C -0.049 -0.774 1.098
C 0.629 -0.620 -0.031
C 0.299 0.499 -0.948
Cl -0.132 -0.144 -2.590
F 0.266 -1.781 1.944
H -0.850 -0.131 1.446
H 1.433 -1.299 -0.284
H -0.547 1.080 -0.584
H 1.148 1.151 -1.127
Br -2.028 2.230 1.309

Saddle point (Å), 25 kcal/mol above the start
C -0.360 -0.430 1.053
C 0.631 -0.130 0.127
C 0.304 0.534 -1.037
Cl -0.244 -0.873 -2.807
F -0.097 -1.389 1.948
H -1.404 -0.381 0.785
H 1.644 -0.439 0.341
H -0.666 0.999 -1.120
H 1.078 0.953 -1.657
Br -0.716 1.367 2.600

Product (Å), 7 kcal/mol from the start
C -0.380 -0.204 0.959
C 0.878 0.081 0.234
C 0.879 0.246 -1.089
Cl -2.503 -0.320 -1.711
F -0.248 -1.344 1.714
H -1.260 -0.268 0.313
H 1.779 0.138 0.835
H -0.050 0.176 -1.648
H 1.806 0.450 -1.611
Br -0.735 1.257 2.239

Changing bonds at start, saddle and product (Å; atoms numbered as listed): C3-Cl4 1.81, 2.33, 3.48; C1-Br10 3.60, 2.40, 1.97